Easiest reactions found, calculated (electronic energies, gas phase; products apart; machine-learned potential, ±2 kJ/mol)

CON(C)/C(Cl)=C/Cl
  C/N=C(/Cl)CCl.C=O   Ea = 141 kJ/mol, reaction energy -106 kJ/mol